Easiest computed reactions found for C=CCN, by partner (gas phase, no zero-point energy; relative to separate molecules; ±0.5 kcal/mol)

| partner | products | barrier (kcal/mol) | reaction energy (kcal/mol) |
|---|---|---|---|
| dimethylamine | CN(C)CCCN | 43.8 | -20.4 |
| hydroxyborane | NCCCBO | 12.2 | -33.7 |
| hydrogen bromide | CC(Br)CN | 26.6 | -25.0 |
| hydrogen cyanide | N=CC/C=C/N | 34.4 | -15.0 |
| methylenetrimethylphosphorane | C=CCNP(C)(C)(C)C | 20.3 | -7.3 |
| ethanol | CCOC(C)CN | 51.6 | -20.6 |
| dimethylborane | CB(C)CCCN | 1.9 | -33.0 |
| furan | NC[C@H]1C[C@H]2C=C[C@@H]1O2 | 24.8 | -13.5 |
| hydrogen sulfide | CC(S)CN | 43.0 | -23.8 |
| trimethylphosphine | C=CCN[PH](C)(C)C | 54.7 | 23.2 |
| formaldehyde oxide | C=CCNCOO | -6.5 | -51.8 |